Easiest reactions found, calculated (gas phase, no zero-point energy; closed-shell steps only)

# CS(=O)(=O)[C@H]1[C@@H]2C[C@@H]21

| product | barrier (kJ/mol) | reaction energy (kJ/mol) |
|---|---|---|
| C=C/C=C/S(C)(=O)=O | 181 ± 2 | -112 ± 2 |
| C=S(=O)(O)C1C2CC21 | 264 ± 2 | 196 ± 2 |
| CS(=O)(O)=C1C2CC12 | 290 ± 2 | 256 ± 2 |

# Cl[C@@H]1[C@@H]2[C@@H](Cc3ccccc3)[C@H]12

| product | barrier (kJ/mol) | reaction energy (kJ/mol) |
|---|---|---|
| Cl/C=C/C=C\Cc1ccccc1 | 273 ± 9 | -100 ± 4 |

# CO[C@@H]1[C@@H]2[C@@H](c3ccco3)[C@H]12

| product | barrier (kJ/mol) | reaction energy (kJ/mol) |
|---|---|---|
| CO[C@@H]1[C@@H]2C=C3C=C[C@@H](O3)[C@@H]21 | 310 ± 9 | 137 ± 2 |

# NC[C@@H]1[C@@H]2[C@H](c3cccs3)[C@H]12

| product | barrier (kJ/mol) | reaction energy (kJ/mol) |
|---|---|---|
| NC/C=C\C=C\c1cccs1 | 196 ± 3 | -134 ± 3 |
| [NH3+]C[C-]1[C@@H]2[C@H](c3cccs3)[C@H]12 | 283 ± 3 | 278 ± 3 |
| C1=C[C@@H]2NC[C@H]3[C@@H]4[C@H]3[C@@H]4[C@H]2S1 | 300 ± 3 | 41 ± 3 |
| NC[C@H]1[C@H]2[C@@H](C=C=CC=S)[C@@H]12 | 430 ± 3 | 212 ± 3 |

# SC1[C@@H]2C[C@@H]12

| product | barrier (kJ/mol) | reaction energy (kJ/mol) |
|---|---|---|
| C=C/C=C/S | 176 ± 1 | -117 ± 2 |
| S=CC1CC1 | 205 ± 2 | -91 ± 2 |
| SC1C=CC1 | 235 ± 1 | -67 ± 1 |

# CC#C[C@@H]1[C@@H]2[C@H]1[C@H]2[C@@H]1CO1

| product | barrier (kJ/mol) | reaction energy (kJ/mol) |
|---|---|---|
| CC#C[C@H]1[C@@H]2[C@@H](CC=O)[C@H]12 | 242 ± 9 | -91 ± 2 |